Calculated relative energies of isomers, kcal/mol (gas phase, no zero-point energy; best shapes found; from a machine-learned potential)

| isomer | energy |
|---|---|
| CN1N[C@@]2(C)CP1C(=N)[C@@H]2Br | 0.0 |
| CN1NC2(C)CP1C(N)=C2Br | 0.0 |
| CC1=C(Br)C(N)=P(N(C)N)=C1 | 3.9 ± 0.8 |
| C=C1CP(N(C)N)C(N)=C1Br | 4.7 ± 0.8 |
| CC1=C(Br)C(=N)P(N(C)N)C1 | 5.9 ± 0.8 |
| CC1=C(Br)C(N)=[P+](N(C)[NH-])C1 | 36.4 ± 2.2 |

| isomer | energy |
|---|---|
| CC/N=C\PBr | 0.0 |
| CC/N=C(/P)Br | 8.8 ± 0.4 |
| C/C=N/C(P)Br | 11.9 ± 0.4 |
| CCN1PC1Br | 18.4 ± 0.4 |
| CCN=[PH]=CBr | 37.7 ± 0.4 |

| isomer | energy |
|---|---|
| CC[C@@H]1C[Si@@](F)(NC)[C@@]1(C)Cl | 0.0 |
| CC[C@@H]1C[Si@@](Cl)(NC)[C@]1(C)F | 18.2 ± 0.8 |
| C/C=C/[Si@@](C)(NC)[C@@](C)(F)Cl | 44.3 ± 0.8 |
| CC[C@@H]1C[Si@]1(NC)[C@@](C)(F)Cl | 70.0 ± 0.8 |

| isomer | energy |
|---|---|
| C=CC(C)(CC=N)S[SiH3] | 0.0 |
| C=CNC/C=C(\C)S[SiH3] | 6.3 ± 0.6 |
| C=CNCC([SiH3])C(C)=S | 14.1 ± 0.6 |

| isomer | energy |
|---|---|
| CC(=O)/N=C(\CO)NN | 0.0 |
| C/C(O)=N/C(CO)=N\N | 3.9 ± 0.6 |
| C/C(O)=N/C1(NN)CO1 | 27.1 ± 0.6 |

| isomer | energy |
|---|---|
| C[C@@H]1CC[C@@H](N)S1 | 0.0 |
| C[C@@H]1CC[C@H](N)S1 | 0.2 ± 0.5 |
| C/C=C/CC(N)S | 19.3 ± 0.5 |
| C/C=C/CC([NH3+])[S-] | 39.3 ± 0.5 |